Computed activation energies (electronic energies, gas phase; relative to separate molecules; ±0.6 kcal/mol)

reactant: CCC(=[S:1])[CH2:2]Cl.CC[C:3](C=O)=[O:4]
product: CC/C([S:1][C:3](C=O)(CC)[OH:4])=[CH:2]\Cl
bonds: broken C2-H5; formed S1-C3, H5-O4
barrier: 18.2 kcal/mol

reactant: CCC(=[O:3])[CH:4]=O.CC[C:1](CCl)=[S:2]
product: CCC([O:3][C:1](CC)(CCl)[SH:2])=[C:4]=O
bonds: broken C4-H5; formed C1-O3, S2-H5
barrier: 38.1 kcal/mol

reactant: C/C(C=[O:1])=C(\C=N)[OH:2]
product: C/C(=C/[OH:1])C(C=N)=[O:2]
bonds: broken O2-H3; formed O1-H3
barrier: 4.9 kcal/mol

reactant: C/C(C=O)=C(/[OH:1])[CH:2]=N
product: C/C(C=O)=C(/[O-:1])[C:2]#[NH+].[H:3][H:4]
bonds: broken O1-H3, C2-H4; formed H3-H4
barrier: 82.5 kcal/mol

reactant: NC[O:1]/C(=C(\O)CS)[SH:2]
product: NC[OH+:1]/C(=C(\O)CS)[S-:2]
bonds: broken S2-H3; formed O1-H3
barrier: 40.0 kcal/mol

reactant: O/C(CS)=C(/S)[O:3][CH2:2][NH2:1]
product: O/C(CS)=C(/S)[OH:3].[NH:1]=[CH2:2]
bonds: broken N1-H4, C2-O3; formed O3-H4
barrier: 44.1 kcal/mol

reactant: N[CH2:1][O:2]/C(S)=C(/CS)[OH:3]
product: N[CH2:1][O:3]/C(CS)=C(/S)[OH:2]
bonds: broken C1-O2, O3-H4; formed C1-O3, O2-H4
barrier: 46.7 kcal/mol